Calculated reactions (gas phase, electronic energies; reactants and products apart; closed-shell steps only; machine-learned potential, ±0.6 kcal/mol)

reactant: CC[C:2]1(C(N)=[CH2:1])N[CH2:3][C:4]1=O
product: CC/[C:2](N[CH:3]=[C:4]=O)=C(\N)[CH3:1]
bonds: broken C2-C4, C3-H5; formed C1-H5
barrier: 57.6 kcal/mol
reaction energy: 9.8 kcal/mol

* * *

reactant: C[NH:1]/C=[CH:2]/N=C\F
product: C/[N:1]=C/[CH2:2]/N=C\F
bonds: broken N1-H3; formed C2-H3
barrier: 63.3 kcal/mol
reaction energy: 2.3 kcal/mol

reactant: F/[CH:3]=N\C=[CH:2]\N[CH3:1]
product: F[CH2:3]/N=C/[CH:2]1N[CH2:1]1
bonds: broken C1-H4; formed C1-C2, C3-H4
barrier: 103.7 kcal/mol
reaction energy: 13.3 kcal/mol

* * *

reactant: CC[C@]1(N)CCC[CH2:1][C@@H:2]1[F:3]
product: CCC1(N)CCC[CH:1]=[CH:2]1.[FH:3]
bonds: broken C1-H4, C2-F3; formed F3-H4
barrier: 67.5 kcal/mol
reaction energy: 15.2 kcal/mol

reactant: CC[C@@:1]1([NH2:2])CCCC[C@H:3]1F
product: CC[C:1](CCCC[CH2:3]F)=[NH:2]
bonds: broken C1-C3, N2-H4; formed C3-H4
barrier: 104.2 kcal/mol
reaction energy: 16.9 kcal/mol

reactant: CC[C@:1]1([NH2:2])[C@H](F)CCC[CH2:3]1
product: CC[C:1](C(F)CCC[CH3:3])=[NH:2]
bonds: broken C1-C3, N2-H4; formed C3-H4
barrier: 107.5 kcal/mol
reaction energy: 15.4 kcal/mol

reactant: C[CH2:1][C@@:2]1([NH2:3])CCCC[C@H]1F
product: C[CH3:1].FC1CCCC[C:2]1=[NH:3]
bonds: broken C1-C2, N3-H4; formed C1-H4
barrier: 109.1 kcal/mol
reaction energy: 17.9 kcal/mol

* * *

reactant: C[SiH2]/[C:1](O)=[CH:2]\[SH:3]
product: C[SiH2][C:1]1(O)[CH2:2][S:3]1
bonds: broken S3-H4; formed C1-S3, C2-H4
barrier: 43.5 kcal/mol
reaction energy: -1.5 kcal/mol

reactant: C[SiH2]/[C:1](O)=C\[SH:2]
product: C[SiH2][CH:1](O)C=[S:2]
bonds: broken S2-H3; formed C1-H3
barrier: 53.8 kcal/mol
reaction energy: -0.5 kcal/mol

reactant: O/C(=C/[SH:3])[SiH2:2][CH3:1]
product: OC1=C[S:3][SiH2:2]1.[CH4:1]
bonds: broken C1-Si2, S3-H4; formed C1-H4, Si2-S3
barrier: 54.3 kcal/mol
reaction energy: 5.4 kcal/mol

reactant: C[SiH2]/C([OH:1])=[CH:2]\S
product: C[SiH2]C(=[O:1])[CH2:2]S
bonds: broken O1-H3; formed C2-H3
barrier: 57.7 kcal/mol
reaction energy: -5.2 kcal/mol

* * *

reactant: CC(=S)[CH:1]=[O:2].CC[PH:3]C
product: CC[P:3](C)[CH:1](C(C)=S)[OH:2]
bonds: broken P3-H4; formed C1-P3, O2-H4
barrier: 27.2 kcal/mol
reaction energy: -22.7 kcal/mol

reactant: CC(=S)[CH:1]=[O:2].CC[PH:3]C
product: CC[P:3](C)[O:2][CH2:1]C(C)=S
bonds: broken P3-H4; formed C1-H4, O2-P3
barrier: 53.2 kcal/mol
reaction energy: -25.4 kcal/mol

reactant: CP[CH2:3]C.C[C:1](C=O)=[S:2]
product: CP[C@@H:3](C)[C@@:1](C)(C=O)[SH:2]
bonds: broken C3-H4; formed C1-C3, S2-H4
barrier: 56.7 kcal/mol
reaction energy: -18.2 kcal/mol

* * *

reactant: CC1=C(N)[CH2:1][CH:2]=C1S
product: CC1=C(S)[CH2:2][CH:1]=C1N
bonds: broken C1-H3; formed C2-H3
barrier: 33.6 kcal/mol
reaction energy: -1.5 kcal/mol

reactant: CC1=[C:1](N)[CH2:2]C=C1S
product: CC1=C(S)C=[CH:2][CH:1]1N
bonds: broken C2-H3; formed C1-H3
barrier: 34.6 kcal/mol
reaction energy: 7.0 kcal/mol

reactant: CC1=C(N)C[CH:1]=C1[SH:2]
product: CC1=C(N)C[CH2:1]C1=[S:2]
bonds: broken S2-H3; formed C1-H3
barrier: 48.7 kcal/mol
reaction energy: -15.2 kcal/mol

reactant: C[C:1]1=C(N)CC=C1[SH:2]
product: C[CH:1]1C(=[NH2+])CC=C1[S-:2]
bonds: broken S2-H3; formed C1-H3
barrier: 58.9 kcal/mol
reaction energy: 28.8 kcal/mol

reactant: CC1=C([NH2:1])C[CH:2]=C1S
product: CC1=C(S)[CH2:2]CC1=[NH:1]
bonds: broken N1-H3; formed C2-H3
barrier: 82.1 kcal/mol
reaction energy: -7.5 kcal/mol